[1,3] shift of a group: 10 computed examples (gas phase, no zero-point energy; closed-shell steps only; machine-learned potential)

barrier, reaction energy in kcal/mol
C#CC(CC)OCN → CCC=C=COCN: 66.7 ± 0.6, -2.4 ± 0.6
CCN(C)C(=C=C=O)C(C)F → CC/N=C(/C(C)=C=O)C(C)F: 68.1 ± 0.8, -12.9 ± 0.8
C=C1CC2(C1)CN2C=O → C=C1CC2(CN=CO2)C1: 39.7 ± 0.6, -19.9 ± 0.6
C=NC1(SC)CCOC1 → CSC1=NCCOCC1: 71.6 ± 2.1, -10.7 ± 0.6
CN1C2=CNC1(C)CC2 → C[C@H]1N[C@]2(C)CCC1=N2: 81.2 ± 2.1, +16.6 ± 2.1
CC(=O)C#CCCO → CC(=C=C=O)CCO: 86.1 ± 0.4, +3.4 ± 0.3
C/C=C(\CBr)CCF → C=C(CCF)C(C)Br: 45.0 ± 2.1, +0.3 ± 0.6
C=NC1(C)CS1 → CC1=NCSC1: 27.7 ± 0.5, -21.3 ± 0.4
C=C1CC[C@]2(C)[C@@H](C)N12 → C[C@H]1CC2=N[C@]1(C)CC2: 75.9 ± 2.1, +53.6 ± 2.1
C=C1NC(OC)=CN1O → COc1cnc(CO)[nH]1: 22.2 ± 2.1, -58.3 ± 0.6